Calculated reaction path (gas phase, electronic energies; ±3 kJ/mol)

COC(C)(Cl)/C=C1\CC1=N → C/C(Cl)=C/C1CC1=N.C=O (loss of formaldehyde)

Start (Å)
C 1.219 2.009 -1.014
O 0.662 2.134 0.287
C 0.281 0.947 0.896
C -0.345 1.321 2.221
Cl 1.758 -0.064 1.256
C -0.685 0.170 0.042
C -0.564 -1.064 -0.424
C 0.253 -2.324 -0.538
C -1.104 -2.162 -1.144
N -2.082 -2.611 -1.809
H 2.086 1.350 -0.995
H 0.487 1.626 -1.726
H 1.524 3.009 -1.305
H -1.239 1.914 2.031
H 0.361 1.915 2.796
H -0.612 0.426 2.777
H -1.589 0.726 -0.188
H 0.369 -2.936 0.348
H 1.116 -2.302 -1.193
H -1.890 -3.568 -2.102

Saddle point (Å), 202 kJ/mol above the start
C 1.088 1.474 -0.914
O 0.641 1.893 0.232
C 0.086 0.571 1.373
C -0.339 1.421 2.521
Cl 1.603 -0.264 1.670
C -0.833 -0.044 0.521
C -0.340 -0.647 -0.638
C 0.430 -1.944 -0.933
C -0.840 -1.582 -1.611
N -1.752 -1.815 -2.450
H 2.108 1.080 -0.952
H 0.379 0.348 -1.172
H 0.749 2.034 -1.785
H -1.255 1.947 2.263
H 0.439 2.146 2.744
H -0.509 0.800 3.398
H -1.828 0.383 0.504
H 0.419 -2.699 -0.158
H 1.350 -1.871 -1.500
H -1.592 -2.716 -2.900

Product (Å), 5 kJ/mol from the start
C 0.926 2.797 -0.425
O 0.837 3.526 0.531
C 0.237 0.232 1.252
C -0.240 1.015 2.424
Cl 1.893 -0.288 1.363
C -0.471 -0.062 0.159
C 0.046 -0.818 -1.006
C 0.253 -2.362 -0.905
C -0.824 -1.762 -1.701
N -1.857 -1.851 -2.417
H 1.772 2.102 -0.545
H 0.798 -0.317 -1.609
H 0.167 2.793 -1.222
H -1.289 1.272 2.292
H 0.338 1.934 2.519
H -0.122 0.441 3.341
H -1.497 0.286 0.128
H -0.000 -2.825 0.038
H 1.118 -2.768 -1.409
H -2.076 -2.832 -2.592

Changing bonds at start, saddle and product (Å; atoms numbered as listed): C1–H12 1.09, 1.36, 3.33; O2–C3 1.39, 1.83, 3.42; C7–H12 3.17, 1.34, 1.09


C=C[C@@](Cl)(CF)[C@H]1CC[C@H]1O → FC[C@]1(Cl)CCO[C@@H]2CC[C@@H]21

Start (Å)
C -1.514 2.346 -0.712
C -0.786 1.476 -0.017
C 0.483 0.806 -0.474
Cl 0.622 0.858 -2.272
C 1.632 1.620 0.109
F 2.851 1.033 -0.155
C 0.618 -0.655 -0.072
C 0.429 -1.110 1.396
C -0.162 -2.425 0.832
C -0.434 -1.705 -0.497
O -1.766 -1.230 -0.468
H -1.276 2.601 -1.735
H -2.380 2.810 -0.263
H -1.067 1.244 1.003
H 1.631 2.622 -0.315
H 1.513 1.671 1.193
H 1.592 -0.997 -0.422
H -0.329 -0.535 1.922
H 1.327 -1.175 2.006
H -1.042 -2.833 1.321
H 0.597 -3.196 0.724
H -0.231 -2.244 -1.423
H -1.877 -0.599 -1.183

Saddle point (Å), 247 kJ/mol above the start
C -1.679 0.960 -1.014
C -0.745 1.539 -0.061
C 0.635 1.039 -0.259
Cl 1.330 1.557 -1.933
C 1.584 1.608 0.769
F 2.836 1.026 0.670
C 0.664 -0.488 -0.259
C 0.629 -1.243 1.098
C -0.326 -2.271 0.450
C -0.634 -1.251 -0.648
O -1.827 -0.485 -0.290
H -1.345 0.668 -2.010
H -2.682 1.366 -1.014
H -0.872 2.582 0.196
H 1.691 2.682 0.625
H 1.201 1.403 1.767
H 1.486 -0.864 -0.862
H 0.132 -0.663 1.876
H 1.582 -1.602 1.473
H -1.178 -2.624 1.025
H 0.210 -3.122 0.035
H -0.780 -1.582 -1.672
H -1.482 0.153 0.534

Product (Å), -65 kJ/mol from the start
C -1.754 0.808 -0.807
C -0.703 1.548 0.002
C 0.682 0.959 -0.245
Cl 1.214 1.478 -1.898
C 1.674 1.512 0.752
F 2.922 0.950 0.571
C 0.649 -0.556 -0.230
C 0.439 -1.334 1.094
C -0.399 -2.347 0.275
C -0.619 -1.251 -0.775
O -1.798 -0.552 -0.416
H -1.544 0.895 -1.877
H -2.743 1.215 -0.612
H -0.700 2.611 -0.239
H 1.766 2.593 0.647
H 1.341 1.263 1.761
H 1.529 -0.946 -0.737
H -0.187 -0.791 1.799
H 1.333 -1.693 1.596
H -1.302 -2.751 0.724
H 0.219 -3.151 -0.117
H -0.641 -1.512 -1.835
H -0.949 1.438 1.061

Bond lengths, start to saddle to product (Å; atoms in order): O11–H23 0.96, 1.10, 2.62; C1–O11 3.59, 1.62, 1.42; C2–H23 2.62, 1.68, 1.09


SCCl → C=S.Cl (loss of hydrogen chloride)

Start (Å)
C -0.209 0.423 -0.108
S -0.378 -1.303 -0.546
Cl 0.001 0.728 1.638
H -1.127 0.913 -0.416
H 0.637 0.875 -0.611
H 0.885 -1.645 -0.269

Saddle point (Å), 202 kJ/mol above the start
C -0.474 0.415 -0.514
S -0.493 -1.225 -0.555
Cl 1.006 0.153 1.713
H -1.395 0.947 -0.713
H 0.454 0.947 -0.389
H 0.710 -1.246 0.145

Product (Å), 58 kJ/mol from the start
C -0.786 0.427 -0.697
S -0.793 -1.179 -0.583
Cl 1.935 -0.319 1.559
H -1.478 0.953 -1.344
H -0.084 1.032 -0.132
H 1.013 -0.924 0.883

Changing bonds at start, saddle and product (Å; atoms numbered as listed): C1–Cl3 1.78, 2.69, 3.61; S2–H6 1.34, 1.39, 2.34; Cl3–H6 3.17, 2.12, 1.29